[2,3] sigmatropic shift, calculated (gas phase, no zero-point energy; machine-learned potential, ±0.8 kcal/mol)

reaction energy in kcal/mol
C=CCCC(C=C)[N+](=O)[O-] | C=CCC/C=C/CON=O | 3
C=CC(N)CC(C=C)S(C)=O | C=CC(N)C/C=C/COSC | 4
C=C[C@@H](CCO)C[C@@H](C=C)[N+](=O)[O-] | C=CC(C/C=C/CON=O)CCO | 5
C=CCCC(C=C)[N+](=O)[O-] | C=CCC/C=C\CON=O | 5
C=C[C@@H](CC)C[C@H](C=C)[N+](=O)[O-] | C=CC(CC)C/C=C/CON=O | 3
C=C[C@@H](Cl)C[C@@H](C=C)[N+](=O)[O-] | C=CC(Cl)C/C=C/CON=O | 3